Computed reactions, easiest found (gas phase, electronic energies; relative to separate molecules; products apart, ions in contact; closed-shell steps only; machine-learned potential, ±0.6 kcal/mol)

**CSC=C=C(C)C(C)C**
  C#CC(C)C(C)C.C=S   barrier 48.2 kcal/mol, ΔE 31.3 kcal/mol
  C=CC.CC#CCSC   barrier 62.5 kcal/mol, ΔE 27.8 kcal/mol  (loss of propene)
  CS[C@@H]1C=C(C)[C@@H](C)C1   barrier 108.6 kcal/mol, ΔE -27.5 kcal/mol
**C=C(NS)C(O)CC**
  CCC(O)/C(C)=N\S   barrier 62.0 kcal/mol, ΔE -4.5 kcal/mol  ([1,3] hydrogen shift)
  C=C(C=O)NS.CC   barrier 92.1 kcal/mol, ΔE 10.7 kcal/mol  (loss of ethane)
**C1[SiH2]P1.FC1=N[C@@H]2C[C@H]12**
  FC1=CCC2PC[SiH2]N12   barrier 13.2 kcal/mol, ΔE -89.5 kcal/mol
  FC1=CCCN1[SiH]1CP1   barrier 24.6 kcal/mol, ΔE -74.0 kcal/mol
  F[C@@]12CP[SiH2]N1[C@@H]1C[C@@H]12   barrier 28.9 kcal/mol, ΔE -63.9 kcal/mol
**[O-]NCc1cccs1**
  ONCc1[c-]ccs1   barrier 13.6 kcal/mol, ΔE 8.8 kcal/mol  ([1,5] hydrogen shift)
  N=Cc1cccs1.[OH-]   barrier 30.4 kcal/mol, ΔE -35.4 kcal/mol  (loss of hydroxide)
  O[N-]Cc1cccs1   barrier 37.7 kcal/mol, ΔE 14.6 kcal/mol  ([1,2] hydrogen shift)